[R]CC(O)SC: computed barriers against R (gas phase, no zero-point energy; products apart; closed-shell steps only; lowest routes found; machine-learned potential, ±0.7 kcal/mol)

R = carboxymethyl: CSC(O)CCC(=O)O → CCC(=O)O.CSC=O

| R | barrier relative to R = H (kcal/mol) | reaction energy (kcal/mol) |
|---|---|---|
| vinyl | -42.2 | 7.4 |
| 2-thienyl | -5.3 | 6.5 |
| trifluoromethoxy | -0.4 | 6.6 |
| H | 0.0 | 4.9 |
| 4-fluorophenyl | 2.2 | 7.8 |
| carboxymethyl | 5.2 | 8.3 |
(R = H: 88.2 kcal/mol)